Lowest calculated barriers found (gas phase, no zero-point energy; reactants and products apart; closed-shell steps only; from a machine-learned potential)

# CC1=COC1=S.N=C1C[C@@H]2N[C@H]12

| product | barrier (kcal/mol) | reaction energy (kcal/mol) | kind |
|---|---|---|---|
| CC1=C2O[C@H]1[C@@]1(C[C@@H]3N[C@@H]31)NS2 | 37.7 ± 1.0 | 18.7 ± 0.9 | [4+2] cycloaddition |
| CC1=C(S[C@]23N[C@H]2CC3=N)OC1 | 69.1 ± 1.0 | -18.0 ± 0.9 | addition |


# C=C=C1OC1([SiH3])SCN

| product | barrier (kcal/mol) | reaction energy (kcal/mol) | kind |
|---|---|---|---|
| NCSC12OC1=CC[SiH2]2 | 38.9 ± 0.6 | -9.2 ± 0.6 |  |


# CC(=S)/N=C/Br.ClC1OCCO1

| product | barrier (kcal/mol) | reaction energy (kcal/mol) | kind |
|---|---|---|---|
| C/C(S)=N/C(Br)C1(Cl)OCCO1 | 45.4 ± 0.9 | -23.1 ± 0.8 | addition |
| C/C(=N/CBr)SC1(Cl)OCCO1 | 47.9 ± 0.8 | -14.5 ± 0.8 | addition |


# C=C1N[C@@H](O)[C@H]1C

| product | barrier (kcal/mol) | reaction energy (kcal/mol) | kind |
|---|---|---|---|
| C=C(N)C(C)C=O | 44.2 ± 0.5 | -12.2 ± 0.5 |  |
| CC(=N)C(C)C=O | 45.1 ± 0.5 | -15.6 ± 0.5 |  |
| C/C=C(\C)NC=O | 52.0 ± 0.5 | -23.1 ± 0.5 |  |


# CC(=O)CC(O)COS(C)(=O)=O

| product | barrier (kcal/mol) | reaction energy (kcal/mol) | kind |
|---|---|---|---|
| CC(=O)CC1COS(C)(=O)(O)O1 | 47.1 ± 0.9 | 41.3 ± 0.8 |  |
| C[C@@]1(O)C[C@@H](COS(C)(=O)=O)O1 | 54.3 ± 0.8 | 14.3 ± 0.8 |  |
| C=S(=O)(O)OCC(O)CC(C)=O | 68.0 ± 0.8 | 42.8 ± 0.8 | [1,3] hydrogen shift |
| C.CS(=O)(=O)OCC1CC(=O)O1 | 86.8 ± 0.8 | 12.5 ± 0.8 | loss of methane |
| CC(=O)CC=O.COS(C)(=O)=O | 98.1 ± 0.8 | 19.8 ± 0.8 |  |


# C=C(C)N(C)C(S)CO

| product | barrier (kcal/mol) | reaction energy (kcal/mol) | kind |
|---|---|---|---|
| CC(C)=[N+](C)C([S-])CO | 22.5 ± 0.6 | 9.5 ± 0.7 | [1,5] hydrogen shift |
| C[C@@H]1CS[C@H](CO)N1C | 65.7 ± 0.7 | -13.3 ± 0.7 |  |
| C=C(C)N(C)C=S.CO | 77.7 ± 0.7 | 13.6 ± 0.6 | loss of methanol |
| C=C(C)N(C)CS.C=O | 94.7 ± 0.6 | 21.2 ± 0.6 | loss of formaldehyde |


# CB(O)C(C)(C=S)N(C)N

| product | barrier (kcal/mol) | reaction energy (kcal/mol) | kind |
|---|---|---|---|
| C=C(B(C)O)N(C)N.C=S | 57.0 ± 0.8 | 23.2 ± 0.7 |  |
| CN(N)C1(C)CSCB1O | 64.4 ± 2.1 | -12.1 ± 0.7 |  |
| C=NC(C)(C=S)B(C)O.N | 99.4 ± 2.1 | -8.6 ± 0.7 | loss of ammonia |


# CC1=C([SiH3])B1.OCCC(=S)Cl

| product | barrier (kcal/mol) | reaction energy (kcal/mol) | kind |
|---|---|---|---|
| CC(BSC(Cl)CCO)=C=[SiH2] | 28.7 ± 0.8 | -13.6 ± 0.8 |  |
| CC1=C([SiH2]SC(Cl)CCO)B1 | 32.6 ± 0.8 | -41.7 ± 0.8 | addition |


# C#CC(C#N)(CN)C1CC1

| product | barrier (kcal/mol) | reaction energy (kcal/mol) | kind |
|---|---|---|---|
| C=C=C(C#N)C1CC1.C=N | 45.1 ± 0.7 | 19.6 ± 0.7 |  |
| C#CC(=C=N)C1CC1.C=N | 51.5 ± 0.7 | 45.8 ± 0.7 |  |
| C#CC(C#N)(CN)CC=C | 73.0 ± 2.1 | -4.8 ± 0.7 |  |
| C=C1NCC1(C#N)C1CC1 | 74.6 ± 0.7 | -10.8 ± 0.7 |  |
| C#CC(=C=N)CN.C1=CC1 | 84.7 ± 0.7 | 73.8 ± 0.7 |  |


# NNC1=C(F)C1.O=C1C2CN12

| product | barrier (kcal/mol) | reaction energy (kcal/mol) | kind |
|---|---|---|---|
| NN[C@@]12C[C@]1(F)C(=O)[C@@H]1CN12 | 12.9 ± 0.8 | -76.2 ± 0.8 |  |
| O[C@@]1([NH2+]NC2=C(F)C2)[C@@H]2[CH-]N21 | 68.7 ± 0.8 | 68.2 ± 0.8 | addition |


# CC1=CC1(C)F.O=C=C=C(O)Br

| product | barrier (kcal/mol) | reaction energy (kcal/mol) | kind |
|---|---|---|---|
| C=C1[C@@H]([C@@](O)(Br)C=C=O)[C@@]1(C)F | 34.7 ± 0.8 | -33.1 ± 0.8 | addition |
| C[C@]1(F)[C@H]2[C@@](O)(Br)C#CO[C@]21C | 45.6 ± 0.8 | 20.0 ± 0.8 | [4+2] cycloaddition |
| C[C@@]12[C@@H](OC#C[C@@]1(O)Br)[C@]2(C)F | 48.9 ± 0.8 | 21.1 ± 0.9 | [4+2] cycloaddition |


# CO[C@@H](C)[C@@](C)(O)O[C@H](N)F

| product | barrier (kcal/mol) | reaction energy (kcal/mol) | kind |
|---|---|---|---|
| CO[C@@H](C)[C@@](C)(O)OC=N.F | 35.6 ± 0.8 | 11.4 ± 0.8 | loss of hydrogen fluoride |
| COC(C)C(C)(O)O.N=CF | 60.0 ± 0.8 | 16.8 ± 0.8 |  |
| CC(=O)OC(N)F.CCOC | 88.2 ± 0.8 | 3.4 ± 0.8 |  |